Easiest reactions found, calculated (gas phase, no zero-point energy; reactants and products apart; closed-shell steps only; machine-learned potential, ±0.8 kcal/mol)

From CC(=O)OC(=O)CB(O)O.P
1. CC(=O)OP.O=CCB(O)O; activation energy 59.9 kcal/mol, energy change -2.9 kcal/mol
2. CC(=O)O.O=C(P)CB(O)O; activation energy 60.6 kcal/mol, energy change -1.4 kcal/mol
3. CC(=O)OC(C)=O.OB(O)P; activation energy 61.2 kcal/mol, energy change 2.4 kcal/mol
4. CC=O.O=C(CB(O)O)OP; activation energy 63.4 kcal/mol, energy change 0.1 kcal/mol
5. CC(OP)OC(=O)CB(O)O; activation energy 67.0 kcal/mol, energy change -13.3 kcal/mol  (addition)
6. CC(=O)OC(=O)CB(O)OP.[H][H]; activation energy 73.7 kcal/mol, energy change 11.8 kcal/mol
From CC(=O)NCC(=O)OC(C)=O.P
1. CC(=O)OC(=O)CNC(C)(O)P; activation energy 52.8 kcal/mol, energy change 6.7 kcal/mol  (addition)
2. CC(=O)NCC(O)(P)OC(C)=O; activation energy 55.1 kcal/mol, energy change -9.0 kcal/mol  (addition)
3. CC(=O)OC(=O)CNC(C)OP; activation energy 65.0 kcal/mol, energy change -1.1 kcal/mol  (addition)
4. CC(=O)NCC(OP)OC(C)=O; activation energy 67.5 kcal/mol, energy change -13.8 kcal/mol  (addition)
5. CC(=O)NCC(=O)OC(C)OP; activation energy 70.5 kcal/mol, energy change -13.6 kcal/mol  (addition)
From CC(=O)OC(=O)CN.P
1. CC(=O)OC(O)(P)CN; activation energy 44.2 kcal/mol, energy change -8.0 kcal/mol  (addition)
2. CC=O.NCC(=O)OP; activation energy 64.3 kcal/mol, energy change 0.3 kcal/mol
3. CC(=O)OC(CN)OP; activation energy 64.3 kcal/mol, energy change -12.8 kcal/mol  (addition)
From COCC(=O)OC(C)=O.P
1. COCC(O)(P)OC(C)=O; activation energy 48.9 kcal/mol, energy change -6.9 kcal/mol  (addition)
2. CC=O.COCC(=O)OP; activation energy 63.0 kcal/mol, energy change 1.2 kcal/mol
3. COCC(OP)OC(C)=O; activation energy 64.7 kcal/mol, energy change -13.4 kcal/mol  (addition)
4. COCC(=O)OC(C)OP; activation energy 65.6 kcal/mol, energy change -11.4 kcal/mol  (addition)
5. CC(=O)OP.COCC=O; activation energy 66.3 kcal/mol, energy change 0.8 kcal/mol
From CC(=O)OC(=O)Cc1ccc(Cl)cc1.P
1. CC=O.O=C(Cc1ccc(Cl)cc1)OP; activation energy 66.0 kcal/mol, energy change 0.4 kcal/mol
From CC(=O)OC(=O)Cc1ccc(N)cc1.P
1. CC(=O)OC(Cc1ccc(N)cc1)OP; activation energy 65.6 kcal/mol, energy change -14.8 kcal/mol  (addition)